Easiest reactions found, calculated (gas phase, electronic energies; relative to the pair in contact; products in contact; from a machine-learned potential, ±3 kJ/mol)

product, barrier, reaction energy (kJ/mol)

From C=[N+]([O-])[O-].S=C=NCCCl
C=[N+]([O-])O/C([S-])=N\CCCl	56	41  (addition)
C=[N+]([O-])OCCN=C=S.[Cl-]	93	-29  (substitution at carbon)
C=[N+]([O-])OCCCl.N#C[S-]	117	-21  (substitution at carbon)